Calculated reactions, lowest barriers found (gas phase, electronic energies; products apart; closed-shell steps only)

**CCSC(OC)OC**

| product | barrier (kcal/mol) | reaction energy (kcal/mol) |
|---|---|---|
| CCSC=O.COC | 75.1 ± 0.6 | +1.6 ± 0.6 |
| C=C.COC(S)OC | 75.7 ± 0.6 | +25.8 ± 0.6 |
| C.CC=S.COC=O | 76.4 ± 2.1 | +4.2 ± 0.6 |
| C.C=O.CCSC=O | 89.4 ± 0.6 | +5.4 ± 0.6 |
| CCCSC(O)OC | 97.9 ± 0.6 | -12.1 ± 0.6 |
| C.CCSC(=O)OC | 98.4 ± 0.6 | -24.8 ± 0.6 |

**N/C=C1\OC(=O)OC2OC=C12**

| product | barrier (kcal/mol) | reaction energy (kcal/mol) |
|---|---|---|
| N/C=C1\OC(=O)OC=C1C=O | 13.9 ± 0.8 | -38.7 ± 0.8 |
| N=C[C@]12O[C@@]1(O)O[C@@H]1OC=C12 | 51.7 ± 0.8 | +38.6 ± 0.8 |
| C#C/C(=C/N)OC(=O)OC=O | 57.5 ± 0.8 | -9.6 ± 0.8 |
| N/C=C(\OC=O)C1=COC1=O | 80.1 ± 0.8 | -6.4 ± 0.8 |

**CC[C@H](C)[C@@H]1CCC1=O**

| product | barrier (kcal/mol) | reaction energy (kcal/mol) |
|---|---|---|
| C=C.CCC(C)C=C=O | 51.3 ± 0.4 | +28.7 ± 0.4 |
| CC/C(C)=C\CCC=O | 70.3 ± 0.4 | +2.0 ± 0.4 |
| CCC(C)C1(C=O)CC1 | 74.2 ± 0.4 | +5.7 ± 0.4 |
| CC[C@H](C)[C@@H]1CC=C1O | 80.6 ± 0.4 | +15.4 ± 0.4 |